Loss of ammonia: 6 computed examples (electronic energies, gas phase; products apart; closed-shell steps only; machine-learned potential, ±0.5 kcal/mol)

(barrier, reaction energy; kcal/mol)
CCC(N)/C=C(/O)S → CC/C=C/C(=O)S.N: 48.7, -3.8
CN(N)P(C)O → C=NP(C)O.N: 73.9, -7.7
CCC(N)(CC)C[SiH3] → CCC(=C[SiH3])CC.N: 64.0, +14.3
CCN(C)C(C)N → C=CN(C)CC.N: 72.4, +12.7
NC1(N)CC=CC1 → N.N=C1CC=CC1: 57.9, +11.3
C/C=C(\C)CC(N)(Cl)NC → C/C=C(\C)C/C(Cl)=N/C.N: 65.5, +11.8